Isomers by computed energy, kcal/mol (gas phase, no zero-point energy; best shapes found; machine-learned potential, ±2 kcal/mol)

O=CC1C=NOC1  0.0
C=C(C=O)/C=[NH+]/[O-]  15.6
CC(=C=NO)C=O  16.9
C/C(C=O)=C\N=O  16.9
CC1(C=O)C=NO1  17.9